Calculated reactions, lowest barriers found (electronic energies, gas phase; reactants and products apart; closed-shell steps only)

reaction, barrier, reaction energy (kJ/mol)
CC(=O)CCC(=O)C(=O)CBr >> CC1=CCC(=O)C(O)(CBr)O1  157 ± 3  7 ± 3
CC(=O)CCC(=O)C(=O)CBr >> CC1=CCC(O)(C(=O)CBr)O1  195 ± 3  19 ± 3
CC(=O)CCC(=O)C(=O)CBr >> C=C(O)CCC(=O)C(=O)CBr  297 ± 3  52 ± 3
CC(=O)CCC(=O)C(=O)CBr >> CC(=O)CCC(=O)/C(O)=C\Br  316 ± 3  42 ± 3
CC(=O)CCC(=O)C(=O)CBr >> C.O=C=CCC(=O)C(=O)CBr  400 ± 3  125 ± 3
CC(=O)CCC(=O)C(=O)CBr >> C=C=O.CCC(=O)C(=O)CBr  401 ± 3  122 ± 3
C/C(=N/C(N)=O)NO >> CC(/N=C(/N)O)=N\O  30 ± 2  10 ± 2
C/C(=N/C(N)=O)NO >> CC1=NC(N)(O)ON1  106 ± 2  48 ± 2
C/C(=N/C(N)=O)NO >> CC(/N=C(/N)O)=N/O  160 ± 2  23 ± 2
C/C(=N/C(N)=O)NO >> C/C(NC(=N)O)=[NH+]/[O-]  188 ± 2  71 ± 2
C/C(=N/C(N)=O)NO >> C/C(=N/C(=N)O)NO  204 ± 2  85 ± 2
C/C(=N/C(N)=O)NO >> CC(/N=C(/N)[O-])[NH+]=O  278 ± 2  258 ± 2
C#CC(C#CO)OCC=S >> C=C1C(=C=O)C1OCC=S  141 ± 3  -112 ± 3
C#CC(C#CO)OCC=S >> C#CC=C=CO.O=CC=S  159 ± 3  -36 ± 3
C#CC(C#CO)OCC=S >> C#CC(C=C=O)OCC=S  258 ± 3  -139 ± 3
C#CC(C#CO)OCC=S >> OC#CC1(OCC=S)C=C1  275 ± 3  40 ± 3
C#CC1(C)OOCC=C1C >> C#CC(C)(O)/C(C)=C\C=O  196 ± 9  -221 ± 2
C#CC1(C)OOCC=C1C >> C=C1[C@@]2(C)C=COO[C@@]12C  229 ± 2  22 ± 2
C=CCC#CC(C)(C)N >> C#CCC=C.CC(C)=N  302 ± 3  79 ± 3
C=CCC#CC(C)(C)N >> C=CC1C=C1C(C)(C)N  302 ± 3  68 ± 3
C=CCC#CC(C)(C)N >> CC1(C)C#CCCCN1  322 ± 3  41 ± 3
C=CCC#CC(C)(C)N >> C=CC/C=C1/NC1(C)C  387 ± 3  28 ± 3
CC(=O)NCC(=O)C(=O)CC1CC1 >> C=C1NCC(O)(C(=O)CC2CC2)O1  240 ± 4  79 ± 4
CC(=O)NCC(=O)C(=O)CC1CC1 >> C.O=C=NCC(=O)C(=O)CC1CC1  370 ± 4  70 ± 4
C/C=N/SCCCO >> CC1NSCCCO1  210 ± 2  -23 ± 2
C/C=N/SCCCO >> C=CCO.CCN=S  255 ± 2  192 ± 9
C/C=N/SCCCO >> CC=N.OCCC=S  262 ± 2  68 ± 2
C/C=N/SCCCO >> C=CCS/N=C/C.O  303 ± 2  59 ± 2
C[C@]1(CCl)[C@@H]2CC[C@@]1(S)N2 >> C[C@@]1(CCl)C(=S)CC[C@@H]1N  154 ± 3  -83 ± 3
C[C@]1(CCl)[C@@H]2CC[C@@]1(S)N2 >> C/C(=C\CCC(=N)S)CCl  258 ± 9  -24 ± 3
C[C@]1(CCl)[C@@H]2CC[C@@]1(S)N2 >> C[C@H](CCl)[C@@H]1CCC(=S)N1  258 ± 3  -134 ± 3
C[C@]1(CCl)[C@@H]2CC[C@@]1(S)N2 >> CC[C@@H]1NC(=S)[C@@]1(C)CCl  284 ± 3  -61 ± 3
FCOC(F)Br.OCSC(O)F >> F.O[C@H](F)S[C@@H](O)[C@H](Br)OCF  352 ± 4  -35 ± 4
FCOC(F)Br.OCSC(O)F >> CF.F.O=CBr.O=CSC(O)F  373 ± 4  46 ± 4
CC[C@H](C)O[C@H](O)S >> CCC(C)OC=O.S  142 ± 2  -21 ± 2
CC[C@H](C)O[C@H](O)S >> CCC(C)O.OC=S  148 ± 2  31 ± 2
CC[C@H](C)O[C@H](O)S >> CCC(C)OC=S.O  170 ± 2  14 ± 2
CC[C@H](C)O[C@H](O)S >> CCC(C)O.O=CS  181 ± 2  27 ± 2
FCP1CC=CCS1 >> FP1CC=CCSC1  187 ± 2  -67 ± 2
FCP1CC=CCS1 >> C=CCCS/P=C\F  240 ± 2  95 ± 2
FCP1CC=CCS1 >> C=P1(F)CC=CCS1  275 ± 2  -31 ± 2
FCP1CC=CCS1 >> F/C=P/C/C=C\CS  304 ± 2  144 ± 2
FCP1CC=CCS1 >> F[C@H]1CP2C[C@@H]1CS2  335 ± 9  -113 ± 2
CC(Cl)N1CN1.N=C1CCNN1 >> C[C@H](Cl)N1CN1[C@@]1(N)CCNN1  153 ± 4  -64 ± 4